Computed activation energies (gas phase, no zero-point energy; closed-shell steps only; from a machine-learned potential, ±3 kJ/mol)

From CC1(C)N=C(Br)N(N)C1N

| product | barrier (kJ/mol) | kind |
|---|---|---|
| CC(C)/N=C(/Br)N(N)C=N | 430 |  |

* * *

From C=C=C(N)OSC(=C)C

| product | barrier (kJ/mol) | kind |
|---|---|---|
| C=C(CC(C)=S)C(N)=O | 51 | [3,3] sigmatropic shift |
| C=C1CS1.C=CC(N)=O | 169 |  |
| C=CC1(N)CC(=C)SO1 | 179 |  |

* * *

From C=NC(C)(S)OC#CN

| product | barrier (kJ/mol) | kind |
|---|---|---|
| C/C(S)=N\CC(N)=C=O | 63 | [3,3] sigmatropic shift |
| C=NC(=C)S.NC=C=O | 128 |  |
| C=[NH+]C(C)([S-])OC#CN | 137 | [1,3] hydrogen shift |
| C=NC(C)=S.NC#CO | 147 |  |

* * *

From O=C(CF)C1(O)CC=CS1

| product | barrier (kJ/mol) | kind |
|---|---|---|
| O=C(CF)C(=O)CCC=S | 181 |  |
| OC1=C(CF)OC(C=S)C1 | 203 | [3,3] sigmatropic shift |
| O=C(CF)C(=O)C/C=C\S | 218 |  |
| O.O=C(CF)c1cccs1 | 263 | loss of water |
| O=C(CF)/C(O)=C\CC=S | 279 |  |